Loss of hydrogen cyanide, calculated reaction energy (gas phase, electronic energies; products apart; closed-shell steps only; from a machine-learned potential, ±0.7 kcal/mol)

(reaction energy; kcal/mol)
N=C=C(S)C=N>>C#N.NC#CS  25
CCC#CC(=O)OC#CC=N>>C#COC(=O)C#CCC.C#N  11
CC(=O)C(C=N)CP>>C#N.CC(=O)CCP  9
CC(=O)OC(CCC#N)C(C)(C)C>>C#N.C=CC(OC(C)=O)C(C)(C)C  32